Loss of water, calculated (gas phase, electronic energies; products apart; closed-shell steps only)

(reaction energy, barrier; kcal/mol)
CN/C(NN)=C(\N=O)NO>>CN/C(=N\N)C(=N)N=O.O  -14 ± 2  17 ± 1
O=C(O)NCCS>>O.O=C=NCCS  23 ± 1  59 ± 1
CC(NO)C(N)=S>>CC(=[NH2+])C(=N)[S-].O  -12 ± 1  65 ± 1
OCC1CNSC1>>C=C1CNSC1.O  12 ± 1  73 ± 1
C=CC1(O)CCCOC1>>C=CC1=CCCOC1.O  12 ± 1  76 ± 1
C[C@@]1(F)CCSC[C@@]1(O)Cl>>CC1(F)CCSC=C1Cl.O  15 ± 1  80 ± 1